Isomers by computed energy, kcal/mol (electronic energies, gas phase; best shapes found)

N#CCCSSCC(F)F  0.0
N#CCCSSC(F)CF  9.4 ± 0.7
N=C=CCSSCC(F)F  25.4 ± 0.7

---

CCC(CC)S[SiH3]  0.0
CCC(S)CC[SiH3]  15.5 ± 0.5
CC[C@H](S)[C@@H](C)[SiH3]  16.5 ± 0.5

---

N#CCSSCS  0.0
N#CCSCSS  1.4 ± 0.5
[C]1CSSCSN1  47.8 ± 0.5

---

C/C=C1\N=CCC(F)=C1C  0.0
C/C=C1\N=C[C@H]2[C@@H](F)[C@@]12C  17.4 ± 0.7
CC1=C(F)C[C@H]2N=C1[C@@H]2C  65.0 ± 0.7
C[C@H]1C2=N[C@@H]3C[C@]3(F)[C@]21C  69.9 ± 0.7

---

CSCSSCC(N)=O  0.0
CSSCSCC(N)=O  1.1 ± 0.6
CSCSSCC(=N)O  13.7 ± 0.6
CSCSS/C=C(\N)O  17.5 ± 0.6

---

CC(C)(C)CSSCC(N)=O  0.0
CC(C)(C)CSSCC(=N)O  11.5 ± 0.8
CC(C)(C)CSS/C=C(\N)O  18.5 ± 0.8

---

CCC(CC)=PN  0.0
CC[C@H]1[C@H](C)P1N  2.1 ± 0.5
C/C=C(/CC)PN  4.8 ± 0.5
CCC1(CC)NP1  13.6 ± 0.5

---

CC(=[NH2+])O  0.0
[NH2+]=CCO  19.5 ± 0.3
[NH3+]CC=O  20.1 ± 0.3
OC1C[NH2+]1  35.7 ± 0.3

---

O=C(O)N/C=N/Br  0.0
O=C1NC(Br)NO1  19.4 ± 0.5
OC1=NC(Br)NO1  33.0 ± 0.5

---

CCC[C@H]1C(=O)N[C@H]1ON  0.0
CCCC(=C=O)C(N)ON  15.1 ± 0.7
CCCC1=C(O)NC1ON  30.9 ± 0.7